Lowest calculated barriers found (electronic energies, gas phase; products apart; from a machine-learned potential)

reaction, barrier, reaction energy (kJ/mol)
CCOC(C)C(=C=N)OCF >> C/C=C(/C=N)OCF.CC=O  181 ± 3  -33 ± 3
CCOC(C)C(=C=N)OCF >> C/C=C(\C#N)OCF.CCO  184 ± 3  -44 ± 3
CCOC(C)C(=C=N)OCF >> C/C=C(\C=N)OCF.CC=O  194 ± 3  -38 ± 3
CCOC(C)C(=C=N)OCF >> CCOC(C)[C-](C=N)/[O+]=C/F  198 ± 3  +142 ± 9
CCOC(C)C(=C=N)OCF >> CCOC(C)C#CN.O=CF  225 ± 3  +7 ± 3
CCOC(C)C(=C=N)OCF >> CCO[C@H](C)[C@]1(OCF)C=N1  260 ± 3  +21 ± 3
CCOC(C)C(=C=N)OCF >> C/C=C(/OCF)C(C)=N.C=O  379 ± 3  -11 ± 3